Calculated reactions, lowest barriers found (gas phase, electronic energies; products apart, ions in contact; from a machine-learned potential)

# C/N=C1\OCC1(C)N
- C=C(C)N.CN=C=O: activation energy 226 ± 2 kJ/mol, ΔE -33 ± 2 kJ/mol  (retro-[2+2] cycloaddition)


# CC(F)O/C(Cl)=C/NS
- C=CF.O=C(Cl)CNS: activation energy 193 ± 3 kJ/mol, ΔE 36 ± 3 kJ/mol
- CC(F)/[O+]=C(\Cl)CN[S-]: activation energy 241 ± 9 kJ/mol, ΔE 119 ± 9 kJ/mol  ([1,3] hydrogen shift)


# N/C(O)=C(/N)Cl
- N/C([O-])=C(/[NH3+])Cl: activation energy 88 ± 2 kJ/mol, ΔE 84 ± 2 kJ/mol  ([1,4] hydrogen shift)
- NC(O)=C=[NH2+].[Cl-]: activation energy 175 ± 2 kJ/mol, ΔE 141 ± 2 kJ/mol  (dissociation)
- N/C(Cl)=C(/[NH3+])[O-]: activation energy 190 ± 2 kJ/mol, ΔE 117 ± 2 kJ/mol  ([1,3] hydrogen shift)
- N=C(Cl)C(N)=O.[H][H]: activation energy 289 ± 2 kJ/mol, ΔE 45 ± 2 kJ/mol  (loss of hydrogen)
- N=C(O)[C-]([NH3+])Cl: activation energy 292 ± 2 kJ/mol, ΔE 167 ± 2 kJ/mol
- N=C=C(N)Cl.O: activation energy 314 ± 2 kJ/mol, ΔE 156 ± 2 kJ/mol  (loss of water)